Calculated reactions, lowest barriers found (gas phase, no zero-point energy; products apart; closed-shell steps only; from a machine-learned potential, ±0.6 kcal/mol)

C=C(C)[SiH2]OCCCO
  C=C(C)[SiH](O)OCCC   reaction energy -49.4 kcal/mol, activation energy 69.8 kcal/mol
  C=CCO[SiH2]C(=C)C.O   reaction energy 11.8 kcal/mol, activation energy 70.4 kcal/mol
  C=C(C)[SiH3].O=CCCO   reaction energy 40.6 kcal/mol, activation energy 76.4 kcal/mol
  C=C(C)[SiH2]OCC.C=O   reaction energy 17.3 kcal/mol, activation energy 94.0 kcal/mol